Computed reactions, easiest found (electronic energies, gas phase; relative to the pair in contact; products in contact)

# C=CCCl.[O-]O
  C=C[CH-]Cl.OO   ΔE -0.9 ± 0.4 kcal/mol, activation energy 5.5 ± 0.4 kcal/mol

---

# ClC/C=C/C1CCC1.[OH-]
  C=CC=C1CCC1.O.[Cl-]   ΔE -37.4 ± 0.6 kcal/mol, activation energy 3.1 ± 0.6 kcal/mol
  Cl[CH-]/C=C/C1CCC1.O   ΔE -4.3 ± 0.6 kcal/mol, activation energy 3.9 ± 0.6 kcal/mol
  ClC/C=[C-]/C1CCC1.O   ΔE +2.5 ± 0.6 kcal/mol, activation energy 4.3 ± 0.6 kcal/mol
  C=C/C=C/CCCO.[Cl-]   ΔE -49.5 ± 0.6 kcal/mol, activation energy 53.9 ± 0.6 kcal/mol

---

# C=CCCl.[OH-]
  O.[CH2-]/C=C\Cl   ΔE -5.5 ± 0.4 kcal/mol, activation energy 2.0 ± 0.3 kcal/mol
  C=C[CH-]Cl.O   ΔE -3.2 ± 0.4 kcal/mol, activation energy 2.8 ± 0.3 kcal/mol
  O.[CH2-]/C=C/Cl   ΔE -3.2 ± 0.3 kcal/mol, activation energy 2.8 ± 0.3 kcal/mol
  C=CCO.[Cl-]   ΔE -50.0 ± 0.4 kcal/mol, activation energy 7.1 ± 0.4 kcal/mol
  O.[CH-]=CCCl   ΔE +6.5 ± 0.4 kcal/mol, activation energy 8.1 ± 0.4 kcal/mol
  C=[C-]CCl.O   ΔE +6.6 ± 0.4 kcal/mol, activation energy 9.5 ± 0.3 kcal/mol
  [CH2-]C(O)CCl   ΔE +6.6 ± 0.4 kcal/mol, activation energy 10.7 ± 0.4 kcal/mol

---

# FC/C=C\CCl.[OH-]
  FC/C=C\[CH-]Cl.O   ΔE -5.6 ± 0.5 kcal/mol, activation energy 3.9 ± 0.5 kcal/mol
  C=C/C=C/F.O.[Cl-]   ΔE -44.4 ± 0.5 kcal/mol, activation energy 7.4 ± 0.5 kcal/mol
  OC/C=C\CF.[Cl-]   ΔE -40.4 ± 0.5 kcal/mol, activation energy 8.0 ± 0.5 kcal/mol
  FC/[C-]=C\CCl.O   ΔE +4.3 ± 0.5 kcal/mol, activation energy 8.5 ± 0.5 kcal/mol
  FC/C=[C-]\CCl.O   ΔE +8.7 ± 0.5 kcal/mol, activation energy 16.0 ± 0.5 kcal/mol

---

# C=CC/C=C\CCl.[OH-]
  C=CC/C=C\[CH-]Cl.O   ΔE -8.0 ± 0.6 kcal/mol, activation energy 0.6 ± 0.6 kcal/mol
  C=C/C=C/C=C.O.[Cl-]   ΔE -49.7 ± 0.6 kcal/mol, activation energy 1.4 ± 0.6 kcal/mol
  C=CC/[C-]=C\CCl.O   ΔE +3.5 ± 0.6 kcal/mol, activation energy 4.7 ± 0.6 kcal/mol
  C=CC[CH-]C(O)CCl   ΔE +3.1 ± 0.6 kcal/mol, activation energy 8.3 ± 0.6 kcal/mol
  OC[CH-]C/C=C\CCl   ΔE +8.0 ± 0.6 kcal/mol, activation energy 10.7 ± 0.6 kcal/mol
  [CH2-]C(O)C/C=C\CCl   ΔE +5.5 ± 0.6 kcal/mol, activation energy 13.7 ± 0.6 kcal/mol

---

# FC(F)(F)c1ccc(/C=C/CCl)cc1.[OH-]
  FC(F)(F)c1ccc(/[C-]=C/CCl)cc1.O   ΔE -1.6 ± 1.1 kcal/mol, activation energy 4.2 ± 1.1 kcal/mol
  FC(F)(F)c1ccc(/C=[C-]/CCl)cc1.O   ΔE +1.1 ± 1.1 kcal/mol, activation energy 4.4 ± 1.1 kcal/mol
  FC(F)(F)c1ccc([CH-]/C=C/Cl)cc1.O   ΔE -17.0 ± 1.1 kcal/mol, activation energy 5.6 ± 1.1 kcal/mol
  FC(F)(F)c1c[c-]c(/C=C/CCl)cc1.O   ΔE +4.3 ± 1.1 kcal/mol, activation energy 6.1 ± 1.1 kcal/mol
  OC/C=C/c1ccc(C(F)(F)F)cc1.[Cl-]   ΔE -41.2 ± 1.1 kcal/mol, activation energy 9.3 ± 1.1 kcal/mol

---

# ClC/C=C/c1ccccc1.[OH-]
  C=C=Cc1ccccc1.O.[Cl-]   ΔE -24.3 ± 0.8 kcal/mol, activation energy 3.6 ± 0.8 kcal/mol
  OC/C=C/c1ccccc1.[Cl-]   ΔE -46.5 ± 0.8 kcal/mol, activation energy 10.0 ± 0.8 kcal/mol
  ClC/C=C/c1[c-]cccc1.O   ΔE +10.7 ± 0.8 kcal/mol, activation energy 11.1 ± 0.8 kcal/mol

---

# ClC/C=C/CCl.[OH-]
  ClC/[C-]=C/CCl.O   ΔE +2.4 ± 0.5 kcal/mol, activation energy 5.9 ± 0.5 kcal/mol

---

# FC(F)(F)/C=C/CCl.[OH-]
  FC(F)(F)/[C-]=C/CCl.O   ΔE -3.0 ± 0.6 kcal/mol, activation energy 2.7 ± 0.6 kcal/mol
  FC(F)(F)/C=C/[CH-]Cl.O   ΔE -11.4 ± 0.6 kcal/mol, activation energy 5.6 ± 0.6 kcal/mol
  OC/C=C/C(F)(F)F.[Cl-]   ΔE -38.8 ± 0.7 kcal/mol, activation energy 9.7 ± 0.6 kcal/mol

---

# C=CCCl.C[S-]
  C=CCSC.[Cl-]   ΔE -29.7 ± 0.4 kcal/mol, activation energy 12.8 ± 0.4 kcal/mol
  C=C=C.CS.[Cl-]   ΔE -2.8 ± 0.4 kcal/mol, activation energy 24.3 ± 0.4 kcal/mol

---

# C[S-].FC(F)(F)/C=C\CCl
  CSC/C=C\C(F)(F)F.[Cl-]   ΔE -29.9 ± 0.7 kcal/mol, activation energy 3.1 ± 0.7 kcal/mol
  CS.FC(F)(F)/C=C\[CH-]Cl   ΔE +12.4 ± 0.7 kcal/mol, activation energy 16.6 ± 0.7 kcal/mol

---

# C[S-].N#Cc1ccc(/C=C/CCl)cc1
  C=CC(SC)c1ccc(C#N)cc1.[Cl-]   ΔE -30.1 ± 1.0 kcal/mol, activation energy 14.5 ± 1.0 kcal/mol